[1,3] hydrogen shift: 25 computed examples (gas phase, no zero-point energy; closed-shell steps only)

barrier, reaction energy in kcal/mol
- C[C@@H](S)N(C)C[C@](C)(F)Br → CC([S-])[NH+](C)CC(C)(F)Br: 29.7 ± 0.7, 17.9 ± 0.7
- C=CNC(=C)N(C)PC → C=C(/N=C/C)N(C)PC: 64.1 ± 0.6, -3.9 ± 0.6
- C/N=C(\C)C1CCOC1 → CN/C(C)=C1/CCOC1: 67.9 ± 0.6, 4.2 ± 0.6
- C[SiH2]CC(N)(O)CF → C[SiH2]CC([NH3+])(O)[CH-]F: 72.8 ± 0.6, 65.7 ± 0.6
- CC(=S)C(F)/C(O)=C\N(C)C → CC(=S)C(F)C(=O)CN(C)C: 62.2 ± 0.8, -7.8 ± 0.8
- C=C([C@H](C)/C=N/N)[C@@H](C)O → C=C(/C(C)=C/NN)C(C)O: 67.2 ± 0.7, 6.4 ± 0.7
- CC1(/C(=C\Cl)C(O)=S)CSN1 → CC1(/C(=C\Cl)C(=O)S)CSN1: 29.8 ± 0.8, -1.4 ± 0.8
- SNC1=CCN1 → S[N-]C1=CC[NH2+]1: 60.0 ± 0.4, 24.9 ± 0.4
- C[C@@H](NN)[C@@H](N)F → C[C-](N[NH3+])C(N)F: 65.4 ± 0.5, 62.4 ± 0.5
- C=C(O)N(F)Br → CC(=O)N(F)Br: 55.6 ± 0.5, -17.9 ± 0.4
- N/C(O)=C\CP(N)COCS → NP(C/C=C(\[NH3+])[O-])COCS: 41.0 ± 0.8, 20.1 ± 0.8
- O=C1BSCCC1=S → O=C1BSCC=C1S: 55.5 ± 0.6, -7.6 ± 0.6
- CC1=C(O)OCC(=N)O1 → CC1=C(O)OC=C(N)O1: 71.5 ± 0.6, 12.4 ± 0.7
- CC=C=C=C([SiH3])O/N=C(\C)O → CC=C=C=C([SiH3])ONC(C)=O: 41.1 ± 0.8, -2.4 ± 0.8
- CC(N)(N)SC(N)=O → CC(N)(N)SC(=N)O: 48.0 ± 0.6, 15.5 ± 0.6
- O=C=NC1=C(O)OC1 → O=C=NC1COC1=O: 64.0 ± 0.6, -30.2 ± 0.6
- C[C@@H](C=O)[C@H](N)C#CN → C/C(=C\O)C(N)C#CN: 73.4 ± 0.6, 8.4 ± 0.6
- C=C=C=C(O)C(=O)CC → C=C=CC(=O)C(=O)CC: 57.8 ± 0.4, -10.4 ± 0.4
- C=C(O)[C@@H](NC)[C@@H](C)SOC → CN[C@H](C(C)=O)[C@@H](C)SOC: 60.6 ± 0.8, -12.9 ± 0.8
- CC[C@@]1(N)OC(=S)C[C@H]1C → CC[C@@]1(N)OC(S)=C[C@H]1C: 68.1 ± 0.7, 15.2 ± 0.7
- C=C(S)NC(=O)CC → C=C([S-])[NH2+]C(=O)CC: 45.5 ± 0.6, 30.7 ± 0.6
- SNC1=CCN1 → S/N=C1/CCN1: 66.2 ± 0.4, -19.2 ± 0.4
- COCC([SiH3])C=[OH+] → C[OH+]C/C([SiH3])=C\O: 40.9 ± 0.5, 6.8 ± 0.5
- C/C(O)=N\C(=O)NS → C/C(O)=[NH+]\C([O-])=N\S: 46.0 ± 0.6, 27.0 ± 0.6
- CC1=CC(=N)CO1 → Cc1cc(N)co1: 70.6 ± 0.5, -3.5 ± 0.5